Substituent effects on [R]C=CN(C)C with hydrogen chloride (addition), computed (gas phase, no zero-point energy; relative to separate molecules; lowest routes found; ±3 kJ/mol)

R = cyclobutyl: CN(C)/C=C/C1CCC1.Cl → CN(C)CC(Cl)C1CCC1

barrier relative to R = H, reaction energy (kJ/mol)
R = vinyl, 3, -32
R = propargyl, -17, -60
R = methyl, -28, -64
R = oxiranyl, -8, -48
R = dimethylphosphino, -12, -38
R = chloromethyl, -11, -51
R = methoxy, -98, -75
R = H, 0, -53
R = tert-butyl, -35, -52
R = cyclobutyl, -34, -61
R = mercapto, -30, -47
R = carboxymethyl, -15, -52
R = aminomethyl, -27, -59
R = acetyl, 26, -20
(R = H: 195 kJ/mol)